Calculated reaction path (gas phase, electronic energies; ±0.7 kcal/mol)

[N-]=[N+]=CC(=O)CC(F)(F)F → FC(F)(F)Cc1cnno1 (ring closure (ring of 5))

Start (Å)
C 0.677 0.103 -0.973
C -0.341 0.842 -0.115
O -0.283 2.052 0.003
C -1.368 0.037 0.506
N -2.230 0.694 1.251
N -2.935 1.313 1.870
C 1.475 -0.935 -0.226
F 2.479 -1.390 -0.979
F 2.001 -0.444 0.898
F 0.730 -1.998 0.116
H 1.370 0.843 -1.362
H 0.182 -0.400 -1.804
H -1.479 -1.030 0.458

Saddle point (Å), 11.0 kcal/mol above the start
C 0.612 0.171 -0.898
C -0.521 0.622 -0.011
O -0.635 1.844 0.264
C -1.473 -0.261 0.515
N -2.325 0.505 1.242
N -2.246 1.661 1.371
C 1.528 -0.823 -0.230
F 2.561 -1.108 -1.026
F 2.018 -0.356 0.919
F 0.905 -1.978 0.040
H 1.205 1.036 -1.176
H 0.224 -0.300 -1.799
H -1.575 -1.324 0.431

Product (Å), 6.3 kcal/mol from the start
C 0.598 0.183 -0.876
C -0.576 0.456 -0.003
O -0.791 1.720 0.362
C -1.546 -0.318 0.538
N -2.371 0.520 1.253
N -1.969 1.704 1.176
C 1.571 -0.782 -0.244
F 2.602 -1.004 -1.061
F 2.057 -0.315 0.907
F 0.999 -1.965 0.011
H 1.130 1.109 -1.075
H 0.283 -0.247 -1.825
H -1.712 -1.377 0.481

Bond lengths, start to saddle to product (Å; atoms in order): O3-N6 3.33, 1.96, 1.43